Substituent effects on [R]C(O)(CCC)OC (loss of methanol), computed (gas phase, no zero-point energy; lowest routes found; machine-learned potential)

R = phenoxy: CCCC(O)(OC)Oc1ccccc1 → CCCC(=O)Oc1ccccc1.CO

barrier, kcal/mol
CCCC(O)(OC)C(N)=O → CCCC(=O)C(N)=O.CO: 41.9 ± 0.7
CCCC(O)(S)OC → CCCC(=O)S.CO: 42.8 ± 0.6
CCCC(O)(Cl)OC → CCCC(=O)Cl.CO: 43.4 ± 0.6
CCCC(O)(OC)[Si](C)(C)C → CCCC(=O)[Si](C)(C)C.CO: 43.9 ± 0.8
CCCC(O)(OC)Oc1ccccc1 → CCCC(=O)Oc1ccccc1.CO: 44.6 ± 0.6
CCCC(O)OC → CCCC=O.CO: 45.8 ± 0.3